Calculated barriers (gas phase, electronic energies; relative to separate molecules; closed-shell steps only; machine-learned potential)

CC(C)=C(C#N)C(C)(N)O
* CC(=O)C(C#N)=C(C)C.N, barrier 40.1 ± 0.7 kcal/mol  (loss of ammonia)
* CC(C)=C=C=N.CC(N)=O, barrier 51.3 ± 0.7 kcal/mol
* CC(=N)C(C#N)=C(C)C.O, barrier 54.1 ± 0.7 kcal/mol  (loss of water)
* CC(C)=CC#N.CC(N)=O, barrier 64.2 ± 0.7 kcal/mol
* CC(C)=C1C(=N)OC1(C)N, barrier 75.3 ± 0.8 kcal/mol

---

CCC1(C)N=CCON1
* C=C.CC1=NCCON1, barrier 58.8 ± 0.6 kcal/mol  (loss of ethylene)
* CC/C(C)=N/C=C\ON, barrier 60.1 ± 0.6 kcal/mol
* CCC1(C)[N-]C=CO[NH2+]1, barrier 61.4 ± 0.7 kcal/mol  (hydrogen shift)
* CCC(C)(N)/N=C\C=O, barrier 62.9 ± 2.1 kcal/mol
* CCNC1(C)N=CCO1, barrier 69.0 ± 0.6 kcal/mol
* CCC1(NC)N=CCO1, barrier 71.5 ± 0.7 kcal/mol
* C.CCC1=NC=CON1, barrier 79.1 ± 0.6 kcal/mol  (loss of methane)
* C/C=C(C)/N=C\CON, barrier 81.8 ± 0.6 kcal/mol

---

C/C=C(/C)N(C)OC
* C=O.CC/C(C)=N/C, barrier 26.5 ± 0.6 kcal/mol  (loss of formaldehyde)

---

C=C=C(NC(C)F)N(C)S
* C=C/C(NC(C)F)=[N+](/C)[S-], barrier 16.1 ± 0.7 kcal/mol  ([1,4] hydrogen shift)
* C=C=C(NC=C)N(C)S.F, barrier 43.9 ± 0.7 kcal/mol  (loss of hydrogen fluoride)
* C=C=C(/N=C\C)N(C)S.F, barrier 47.0 ± 0.7 kcal/mol  (loss of hydrogen fluoride)
* C=C/C(=N\C(C)F)N(C)S, barrier 59.3 ± 0.7 kcal/mol  ([1,3] hydrogen shift)

---

C=C(C)C(NCCl)C(=O)O
* C=NC(C(=C)C)C(=O)O.Cl, barrier 33.8 ± 0.7 kcal/mol  (loss of hydrogen chloride)
* CC(C)=CNCCl.O=C=O, barrier 43.2 ± 0.7 kcal/mol  (loss of carbon dioxide)
* C=C=C.OC(O)=CNCCl, barrier 80.3 ± 0.7 kcal/mol
* C[C@@H]1COC(=O)[C@@H]1NCCl, barrier 81.2 ± 0.7 kcal/mol
* C[C@@H]1COC(=O)[C@H]1NCCl, barrier 82.2 ± 0.8 kcal/mol

---

O=C1C=CC(=O)C(B(O)O)=C1.[SiH4]
* O=C1C=CC(O[SiH3])C=C1B(O)O, barrier 39.4 ± 0.8 kcal/mol  (addition)
* O=C1C=C(B(O)O)C(=O)C([SiH3])C1, barrier 51.1 ± 0.8 kcal/mol  (addition)
* O=C1CC([SiH3])C(=O)C=C1B(O)O, barrier 53.9 ± 0.8 kcal/mol  (addition)
* O=C1CC=C(O[SiH3])C=C1B(O)O, barrier 62.1 ± 0.9 kcal/mol  (addition)
* O=C1C=CC(O[SiH3])=CC1B(O)O, barrier 63.6 ± 0.9 kcal/mol  (addition)
* O=C1C=C(B(O)O)C(O[SiH3])=CC1, barrier 63.7 ± 0.9 kcal/mol  (addition)
* O=C1C=CC(O[SiH3])=C(B(O)O)C1, barrier 64.5 ± 0.9 kcal/mol  (addition)

---

C=C1C2=C[C@@H](C)[C@H](C)[C@@H]12
* C=C1[C@@H]2[C@@H](C)[C@@]3(C)C[C@@]123, barrier 59.0 ± 0.5 kcal/mol
* CC1=C2[C@H]1[C@@H](C)[C@@H]1C[C@H]21, barrier 62.6 ± 0.5 kcal/mol
* C=CC(C)C1C(=C)C1=C, barrier 62.8 ± 0.4 kcal/mol
* CC1=C=CC(C)C(C)=C1, barrier 77.4 ± 2.0 kcal/mol

---

C=CCC1=CC(=O)C=CC1=O.C=P
* C=C/C=C1/C(=O)C=CC(=O)C1PC, barrier 15.1 ± 0.9 kcal/mol  (addition)
* C=CC[C@@H]1C(=O)C=CC(=O)[C@H]1P=C, barrier 23.7 ± 0.9 kcal/mol  (addition)
* C=CCC1=CC2=CC(CPO2)C1=O, barrier 31.8 ± 2.2 kcal/mol  ([4+2] cycloaddition)